Computed reactions, easiest found (gas phase, electronic energies; products apart, ions in contact; ±0.6 kcal/mol)

reaction, barrier, reaction energy (kcal/mol)
CC[C@H](Cl)C[C@](C)(N)O -> CCC(Cl)CC(C)=O.N | 43 | 7
CC[C@H](Cl)C[C@](C)(N)O -> C/C=C/CC(C)(N)O.Cl | 51 | 19
CC[C@H](Cl)C[C@](C)(N)O -> CCC(Cl)CC(C)=N.O | 55 | 14
CC[C@H](Cl)C[C@](C)(N)O -> CC/C=C/C(C)(N)O.Cl | 58 | 21
CC[C@H](Cl)C[C@](C)(N)O -> C=C(N)CC(Cl)CC.O | 59 | 16
CC[C@H](Cl)C[C@](C)(N)O -> CC/C=C/C(C)([NH3+])O.[Cl-] | 64 | 10
CC[C@H](Cl)C[C@](C)(N)O -> C.CCC(Cl)CC(N)=O | 80 | -4